Computed reactions, easiest found (gas phase, electronic energies; relative to separate molecules; products apart, ions in contact; closed-shell steps only)

reaction, reaction energy, barrier (kcal/mol)
CC1=C(N=S)N1.NNC(N)=S >> C[C@]12NC1=NS[C@](N)(NN)S2  -42.9 ± 2.2  -3.9 ± 2.2
CC1=C(N=S)N1.NNC(N)=S >> C[C@]12NC1=NS[C@@](N)(NN)S2  -45.6 ± 2.2  -1.3 ± 2.2
CC1=C(N=S)N1.NNC(N)=S >> CC1N/C1=N/SN(N)C(N)=S  -58.4 ± 2.2  11.7 ± 2.1
CC1=C(N=S)N1.NNC(N)=S >> CC1N/C1=N/SNC(=S)NN  -55.7 ± 2.2  19.9 ± 2.1
CC(=O)OS.C[C@H]1[C@@H](C)P1C >> CC(=O)OP1(C)(S)[C@@H](C)[C@H]1C  -29.4 ± 0.8  35.1 ± 0.8
CC1(SN)CCCCS1 >> CC1=CCCCS1.[NH3+][S-]  39.5 ± 0.7  51.6 ± 0.6
CC1(SN)CCCCS1 >> CC1=[S+]CCCC1.N[S-]  52.5 ± 2.1  56.4 ± 2.1
CC1(SN)CCCCS1 >> C=C(CCCCS)SN  22.1 ± 0.6  67.6 ± 2.1
CC1(SN)CCCCS1 >> CC(CCCC=S)SN  22.9 ± 0.6  70.6 ± 2.1
CC1(SN)CCCCS1 >> C/C(=C\CCCS)SN  21.2 ± 0.6  71.9 ± 2.1
CC1(SN)CCCCS1 >> C=CCCC(C)(S)SN  24.1 ± 0.6  82.0 ± 2.1
CC1(SN)CCCCS1 >> C[C@H]1CC[C@](C)(SN)S1  1.1 ± 0.6  98.3 ± 0.6
CC1(SN)CCCCS1 >> CC1(N)SCCCCS1  2.4 ± 0.6  100.2 ± 0.7
C#C/C(=N\CCl)OC >> C=NC(=C=CCl)OC  9.7 ± 0.6  38.3 ± 0.6
C#C/C(=N\CCl)OC >> C=C=C(/N=C/Cl)OC  5.6 ± 0.6  42.7 ± 0.6
C#C/C(=N\CCl)OC >> C=C=C(/N=C\Cl)OC  9.6 ± 0.6  43.1 ± 0.6
C#C/C(=N\CCl)OC >> C#CC(=O)N(C)CCl  -18.2 ± 0.6  54.0 ± 0.6
C#C/C(=N\CCl)OC >> C=C=C=NCCl.C=O  28.4 ± 0.6  62.1 ± 0.6
C#C/C(=N\CCl)OC >> C#C/C(=[NH+]\[CH-]Cl)OC  42.2 ± 0.6  80.4 ± 0.6
C=C=NC(F)F.O=CONSS >> C/C(=N/C(F)F)SSNOC=O  -33.6 ± 0.8  25.0 ± 0.8
C=C=NC(F)F.O=CONSS >> O=CC/C(=N/C(F)F)ONSS  -22.2 ± 0.8  45.3 ± 0.8
CC1CON=CC(C)(C)C1 >> C=C(C)CC(C)(C)CN=O  20.1 ± 0.7  63.7 ± 0.7
CO[C@](C)(S)C1=CCC[C@H]1C >> CC(=S)C1=CCCC1C.CO  7.6 ± 0.8  38.0 ± 0.8
CO[C@](C)(S)C1=CCC[C@H]1C >> C=C(S)C1=CCCC1C.CO  13.7 ± 0.8  63.2 ± 0.8
CO[C@](C)(S)C1=CCC[C@H]1C >> C.COC(C)(S)C1=CCC=C1  14.7 ± 0.8  78.2 ± 0.8
CO[C@](C)(S)C1=CCC[C@H]1C >> C.COC(=S)C1=CCCC1C  -0.8 ± 0.8  85.8 ± 2.1
COCC[C@H]1N[C@@H]1C >> C[CH-]/[NH+]=C/CCOC  23.7 ± 0.6  48.6 ± 0.6
COCC[C@H]1N[C@@H]1C >> COCCCC(C)=N  -17.1 ± 0.6  64.4 ± 2.1
COCC[C@H]1N[C@@H]1C >> COC/C=C/C(C)N  -7.8 ± 0.6  69.1 ± 0.6
COCC[C@H]1N[C@@H]1C >> C=CC(N)CCOC  -7.2 ± 0.6  70.2 ± 0.6
COCC[C@H]1N[C@@H]1C >> C.COCCC1C=N1  30.5 ± 0.6  100.9 ± 2.1
COCC[C@H]1N[C@@H]1C >> CC1C=N1.CCOC  32.8 ± 0.6  107.8 ± 0.6